Isomers by computed energy, kcal/mol (gas phase, electronic energies; best shapes found)

CC(CO)(OC=O)/C(Br)=C/O  0.0
C/C(CO)=C(\Br)C(O)OC=O  1.5 ± 0.8
CC(O)(CO)/C(Br)=C/OC=O  3.8 ± 0.8

C[C@@H]1C[C@@](C)(Cl)O1  0.0
C=COC(C)(C)Cl  2.5 ± 0.5
C=COC(C)CCl  7.8 ± 0.5

O=C/C(O)=C1/CCSC1C=S  0.0
C=C/C(=C(\O)C=O)C(S)C=S  19.8 ± 0.8
C/C=C(\C(=O)C=O)C(S)C=S  21.0 ± 0.8
O=CC(=[OH+])C1=CC[C@@H]([S-])[C@@H]1S  33.2 ± 2.2
C=CC(=C/C=S)/C(O)=C\OS  50.0 ± 0.8

CSB/C(=C/N)OCC=N  0.0
C=CNC(N)C(=O)BSC  1.0 ± 0.7
CSBC(C=N)OCC=N  13.6 ± 0.7

C=CN(C=O)CC  0.0
C=CN1CCOC1  23.2 ± 0.5
C=CN(C=C)CO  25.7 ± 0.5
C=COC/N=C\C  30.7 ± 0.5
C=COCCN=C  33.4 ± 0.5

C=C1C(Br)=C(C)C2=CCCC12  0.0
C=C/C(Br)=C(/C)C1=CCC=C1  15.7 ± 0.8
C#C/C(Br)=C(/C)C1=CCCC1  34.9 ± 0.8
C=C=C(Br)[C@@]1(C)C2=CCC[C@H]21  78.1 ± 0.8

CC(C)CC(C)CC=N  0.0
CC(C)CC(C)/C=C/N  1.0 ± 0.6
CC(C)C[C@@H](C)[C@@H]1CN1  17.0 ± 0.6

CB1[C@@H](C)[C@H]2CP[C@@H]1C2  0.0
CB1C(C)=CCPC1C  11.7 ± 0.6
C=CPC/C=C(/C)BC  46.0 ± 0.6

CC1(CNC=N)OC1=S  0.0
CC1(C=S)CNC=NO1  16.0 ± 0.7
C[C@@]12CN[C@@H](NO1)C2=S  25.8 ± 0.7
CC1=C([S-])C([NH+]=O)NC1  44.9 ± 2.1
C=[NH+]C1NOC(C)=C1[S-]  49.5 ± 0.7
C[C@@]12CN3[C@@H](NO1)[C@]32S  50.4 ± 0.7

CC1=CC(C(C)F)=CC1  0.0
C=C[C@@H](C#CC)[C@H](C)F  33.9 ± 0.6
C=C=C1[C@@H]([C@H](C)F)[C@@H]1C  50.2 ± 0.6